Lowest calculated barriers found (electronic energies, gas phase; reactants and products apart; closed-shell steps only)

{
 "reactant": "CP(C)C(C)(N)C#N",
 "reactions_ev": [
  {
   "product": "C=PC.CC(N)=C=N",
   "barrier": 2.66,
   "reaction_energy": 2.56,
   "error": 0.02
  }
 ]
}

{
 "reactant": "FC[C@H](Cl)[C@@H]1CN1",
 "reactions_ev": [
  {
   "product": "[CH2-]/[NH+]=C/C(Cl)CF",
   "barrier": 1.96,
   "reaction_energy": 0.81,
   "error": 0.02,
   "type": "ring opening"
  },
  {
   "product": "CC(=N)C(Cl)CF",
   "barrier": 2.66,
   "reaction_energy": -0.86,
   "error": 0.09
  },
  {
   "product": "NC/C=C(/Cl)CF",
   "barrier": 2.67,
   "reaction_energy": -0.33,
   "error": 0.02
  },
  {
   "product": "Cl.F/C=C/C1CN1",
   "barrier": 2.71,
   "reaction_energy": 0.78,
   "error": 0.02,
   "type": "loss of hydrogen chloride"
  },
  {
   "product": "C=C(Cl)C1CN1.F",
   "barrier": 2.82,
   "reaction_energy": 0.54,
   "error": 0.02,
   "type": "loss of hydrogen fluoride"
  },
  {
   "product": "Cl.FC/C=C1\\CN1",
   "barrier": 3.1,
   "reaction_energy": 1.15,
   "error": 0.02,
   "type": "loss of hydrogen chloride"
  }
 ]
}

{
 "reactant": "C/C=C(/Cl)NF.C=C1CC12CN2",
 "reactions_ev": [
  {
   "product": "C[C@H](/C(Cl)=N/F)[C@@]1(C)C[C@@]12CN2",
   "barrier": 1.02,
   "reaction_energy": -2.19,
   "error": 0.04,
   "type": "addition"
  },
  {
   "product": "C=C[C@](Cl)(NF)[C@@]1(C)C[C@@]12CN2",
   "barrier": 1.56,
   "reaction_energy": -1.61,
   "error": 0.04,
   "type": "addition"
  }
 ]
}

{
 "reactant": "CC1=C(C)[C@@H]2/C(=C/F)[C@H]12",
 "reactions_ev": [
  {
   "product": "CC1=CC(=CF)C=C1C",
   "barrier": 0.83,
   "reaction_energy": -2.66,
   "error": 0.09,
   "type": "ring opening"
  },
  {
   "product": "C=C1[C@@H]2[C@H]3[C@]2(CF)[C@@]13C",
   "barrier": 2.36,
   "reaction_energy": 0.45,
   "error": 0.03
  },
  {
   "product": "CC1=C(C)C(C#CF)C1",
   "barrier": 2.76,
   "reaction_energy": -0.02,
   "error": 0.09
  }
 ]
}